Loss of formic acid, calculated (gas phase, no zero-point energy; closed-shell steps only; ±0.6 kcal/mol)

(barrier; kcal/mol)
CC1(OC=O)CCN1 → CC1=NCC1.O=CO: 17.8
O=C1CC1SC(O)O → O=C1CC1S.O=CO: 27.4
C[SiH](C)/C=N/COCO → C=NC[SiH](C)C.O=CO: 42.4
C=C(F)C(C#N)OCO → C/C(F)=C\C#N.O=CO: 43.9
C#CC(F)(CC)OCO → C=C=C(F)CC.O=CO: 46.3
CC(C)=C(NN)C(O)O → CC(C)=[C-][NH2+]N.O=CO: 50.9
C=C(F)C(C#N)OCO → C=C(F)C=C=N.O=CO: 56.1